Calculated reactions (gas phase, no zero-point energy; relative to separate molecules; closed-shell steps only; ±0.7 kcal/mol)

reaction, barrier (kcal/mol)
C/C=C1/CCS1.CS[C@H]1C[C@H]1S -> CC[C@]1(S[C@@H]2C[C@@H]2SC)CCS1 | 37.8
C/C=C1/CCS1.CS[C@H]1C[C@H]1S -> CS[C@H]1C[C@H]1S[C@H](C)[C@@H]1CCS1 | 47.1
C/C=C1/CCS1.CS[C@H]1C[C@H]1S -> CS[C@H]1C[C@H]1S[C@@H](C)[C@H]1CCS1 | 49.1
O[C@@H](C1CC1)[C@H](O)Cc1ccc(Cl)cc1 -> O[C@@H](C1CC1)[C@H]1CC2=CC=C(Cl)C[C@@H]2O1 | 84.4
O[C@@H](C1CC1)[C@H](O)Cc1ccc(Cl)cc1 -> Cc1ccc(Cl)cc1.O=CC(O)C1CC1 | 89.8
CCC1CN=CC(F)=N1 -> C=N/C=C(F)\N=C\CC | 44.2
CCC1CN=CC(F)=N1 -> CCC1=NC(F)=CNC1 | 50.8
CCC1CN=CC(F)=N1 -> CCC1C=NC=C(F)N1 | 51.5
CCC1CN=CC(F)=N1 -> C=C.FC1C=NCC=N1 | 63.7
CCC1CN=CC(F)=N1 -> CCN1C=C(F)N=CC1 | 66.0
CCC1CN=CC(F)=N1 -> CC[C@H]1C=N[C@@H]2[C@@H](F)N12 | 67.2
CCC1CN=CC(F)=N1 -> CC[C@H]1C=N[C@H]2[C@H](F)N21 | 67.7
CCC1CN=CC(F)=N1 -> CCC1=NC2(F)CN2C1 | 69.9